Calculated reactions, lowest barriers found (gas phase, no zero-point energy; ±0.6 kcal/mol)

reaction, barrier, reaction energy (kcal/mol)
C=C1C(=N)C1=C=NC#N>>N#CCC1=C(C#N)C1=N,50.1,-36.9